Reactions found by calculation (gas phase, no zero-point energy; machine-learned potential, ±0.03 eV)

C=C1SC[C:3](N)([NH2:4])[O:2]C1=[CH2:1] → C=C(SC[C:3](N)=[NH:4])C([CH3:1])=[O:2] (rearrangement): broken O2–C3, N4–H5; formed C1–H5; energy change -0.39 eV, activation energy 1.19 eV

C=C1S[CH2:4][C:3](N)(N)[O:2]C1=[CH2:1] → C=C(S[CH:4]=[C:3](N)N)C([CH3:1])=[O:2] (rearrangement): broken O2–C3, C4–H5; formed C1–H5; energy change -0.17 eV, activation energy 1.60 eV

C=C1SC[C:2](N)([NH2:3])[O:1]C1=C → C=C(SC[C:2](N)=[NH:3])C(=C)[OH:1] (rearrangement): broken O1–C2, N3–H4; formed O1–H4; energy change 0.14 eV, activation energy 1.64 eV

C=C1OC(N)([NH2:1])CS[C:2]1=[CH2:3] → C=C1O[C@]2(N)CS[C@@:2]1([CH3:3])[NH:1]2 (rearrangement): broken N1–H4; formed N1–C2, C3–H4; energy change -0.58 eV, activation energy 3.31 eV